[R]NCC(=O)O: calculated barriers against R (electronic energies, gas phase; products apart; closed-shell steps only; lowest routes found; machine-learned potential)

R = bromo: O=C(O)CNBr → C=NBr.O.[C-]#[O+]

| R | barrier (kcal/mol) | reaction energy (kcal/mol) |
|---|---|---|
| cyano | 63.1 ± 0.5 | +37.2 ± 0.5 |
| bromo | 66.8 ± 0.4 | +31.0 ± 0.4 |
| chloro | 66.8 ± 0.4 | +30.4 ± 0.4 |
| trifluoromethyl | 67.0 ± 0.6 | +39.9 ± 0.6 |
| 2-furyl | 67.7 ± 0.7 | +32.2 ± 0.7 |
| fluoro | 68.3 ± 0.4 | +27.3 ± 0.4 |
| difluoromethyl | 68.5 ± 0.6 | +38.4 ± 0.6 |
| trifluoromethoxy | 69.0 ± 0.7 | +28.7 ± 0.7 |
| phenoxy | 69.8 ± 0.8 | +26.8 ± 0.8 |
| cyanomethyl | 70.4 ± 0.6 | +33.7 ± 0.6 |
| 4-pyridyl | 70.9 ± 0.8 | +39.0 ± 0.8 |
| 4-fluorophenyl | 70.9 ± 0.8 | +36.9 ± 0.8 |
| 4-methoxyphenyl | 71.0 ± 0.9 | +34.7 ± 0.9 |
| mercapto | 71.6 ± 0.5 | +33.9 ± 0.4 |
| isopropyl | 71.6 ± 0.6 | +33.1 ± 0.6 |
| methyl | 71.7 ± 0.4 | +33.6 ± 0.4 |
| methoxymethyl | 71.9 ± 0.6 | +35.3 ± 0.6 |
| vinyl | 72.0 ± 0.5 | +36.7 ± 0.5 |
| benzyl | 72.1 ± 0.8 | +33.9 ± 0.8 |
| silyl | 72.3 ± 0.4 | +38.8 ± 0.4 |
| dimethylphosphino | 72.9 ± 0.6 | +37.6 ± 0.6 |
| 2-oxopropyl | 72.9 ± 0.6 | +34.9 ± 0.6 |
| dihydroxyboryl | 72.9 ± 0.6 | +45.6 ± 0.6 |
| cyclopropyl | 73.1 ± 0.6 | +32.4 ± 0.6 |
| trimethylsilyl | 73.8 ± 0.6 | +40.3 ± 0.6 |
| 2-hydroxyethyl | 73.9 ± 0.6 | +34.3 ± 0.6 |
| amino | 76.4 ± 0.4 | +29.3 ± 0.4 |